Computed activation energies (gas phase, no zero-point energy; relative to separate molecules; closed-shell steps only; from a machine-learned potential)

Start: C=CC1=NNC1.NP(F)C=C=O
→ NP(F)C1CC=C2CNN2C1=O: Ea = 27.1 ± 0.9 kcal/mol
→ C=CC1(C(=O)CP(N)F)CN=N1: Ea = 39.9 ± 0.9 kcal/mol
→ C=C[C@@]1([C@@H](C=O)P(N)F)CN=N1: Ea = 45.8 ± 0.8 kcal/mol
→ CC(NP(F)C=C=O)C1=NNC1: Ea = 63.3 ± 0.8 kcal/mol

Start: CN(CCO)[N+](=O)[O-]
→ C=NCCO.O=NO: Ea = 51.6 ± 0.6 kcal/mol
→ C/N=C/CO.O=NO: Ea = 52.9 ± 0.6 kcal/mol
→ C/N=[N+](\[O-])O.C=CO: Ea = 61.3 ± 0.6 kcal/mol
→ C=NC.C=O.O=NO: Ea = 68.8 ± 0.6 kcal/mol
→ C/N=[N+](\[O-])OCCO: Ea = 69.2 ± 0.6 kcal/mol
→ CO/[N+]([O-])=N/CCO: Ea = 70.3 ± 0.6 kcal/mol

Start: CO[C@@H]1CN[C@](O)(CO)OC1
→ COC(CO)CNC(=O)CO: Ea = 42.9 ± 0.8 kcal/mol

Start: CCOC(C)=C=N
→ C/C=[O+]/[C-](C)C=N: Ea = 40.2 ± 0.5 kcal/mol
→ C=C.CC(=O)C=N: Ea = 46.3 ± 0.5 kcal/mol
→ CC#CN.CC=O: Ea = 52.0 ± 0.5 kcal/mol
→ CCOC1(C)C=N1: Ea = 62.7 ± 0.5 kcal/mol
→ C=C(C#N)OCC.[H][H]: Ea = 63.1 ± 0.5 kcal/mol

Start: C[C@@H](F)[C@@](F)(CO)OCN
→ C=N.C[C@@H](F)[C@@](O)(F)CO: Ea = 42.3 ± 0.7 kcal/mol
→ C=CC(F)(CO)OCN.F: Ea = 68.6 ± 0.7 kcal/mol
→ C[C@@H](F)[C@@H](F)CO.NC=O: Ea = 94.1 ± 0.7 kcal/mol
→ C=O.C[C@@H](F)[C@H](F)OCN: Ea = 104.0 ± 0.7 kcal/mol
→ C[C@@](F)(CO)[C@@H](F)OCN: Ea = 121.7 ± 0.7 kcal/mol

Start: CCC[S-]
→ C=CC.[SH-]: Ea = 56.4 ± 0.3 kcal/mol
→ C[CH-]CS: Ea = 57.0 ± 0.4 kcal/mol
→ CC[CH-]S: Ea = 65.0 ± 0.3 kcal/mol